Loss of hydrogen fluoride, calculated (electronic energies, gas phase; products apart; closed-shell steps only; from a machine-learned potential, ±0.7 kcal/mol)

reaction energy, barrier in kcal/mol
C#CCOC(F)(Cl)CF | C#CCO/C(Cl)=C\F.F | 24.7 | 64.6
C/C=C1\SC[C@](C)(F)[C@@H]1C | C/C=C1\SC=C(C)C1C.F | 14.1 | 62.5
CCN(OC)ON(F)CCS | CON1CCN(CCS)O1.F | -34.2 | 53.3
C=C(O)CCF | C=C1OC1C.F | 32.1 | 73.8
CCC[C@H](F)[C@H](CC)CN | CC/C=C/C(CC)CN.F | 14.2 | 59.7
O/C(=C/C(F)F)CC1CC1 | F.OC(=C\C1CC1)/C=C/F | 15.9 | 50.4